Easiest reactions found, calculated (gas phase, electronic energies; relative to separate molecules; ±0.9 kcal/mol)

C1=CCC=C1.ClCc1ccccc1
→ ClC[C@]12C=CC=C[C@H]1[C@@H]1C=C[C@H]2C1: barrier 31.5 kcal/mol; reaction energy +3.6 kcal/mol
→ ClCC1=CC=C[C@H]2[C@@H]1[C@@H]1C=C[C@H]2C1: barrier 31.9 kcal/mol; reaction energy +3.6 kcal/mol
→ ClCC1=C[C@H]2[C@@H](C=C1)[C@@H]1C=C[C@H]2C1: barrier 32.3 kcal/mol; reaction energy +3.9 kcal/mol
→ ClCC1=CC=C[C@H]2[C@@H]1[C@H]1C=C[C@@H]2C1: barrier 32.7 kcal/mol; reaction energy +3.3 kcal/mol
→ ClCC1=C[C@H]2C=C[C@@H]1[C@@H]1CC=C[C@H]21: barrier 35.1 kcal/mol; reaction energy +1.6 kcal/mol
→ ClC[C@@H]1C=C[C@@H](C2=CC=CC2)C=C1: barrier 57.3 kcal/mol; reaction energy +9.9 kcal/mol
→ ClC[C@@H]1C=C[C@@H](C2C=CC=C2)C=C1: barrier 60.0 kcal/mol; reaction energy +11.7 kcal/mol